[1,3] hydrogen shift, calculated reaction energy (gas phase, no zero-point energy; closed-shell steps only; ±2 kJ/mol)

(reaction energy; kJ/mol)
CC(=O)NC(O)CC=O>>CC(=O)NC(O)/C=C/O  +41
CC1OCC=C=C1[SiH3]>>CC1OCC=CC1=[SiH2]  -94
CS(C)(=O)=O>>C=S(C)(=O)O  +194
C=C=C=C(C)NCN>>C=C=C=C(C)[N-]C[NH3+]  +132
CS(=O)C1=CC2CCC1C2>>[CH2-][S+](O)C1=CC2CCC1C2  +124
CSCC(C)C(=[NH2+])[BH-](C)S>>CSC/C(C)=C(/[NH3+])[BH-](C)S  +78
CC(C)CS(C)(=O)=O>>C=S(=O)(O)CC(C)C  +196
COC(C(C)=S)=C(C)C>>C=C(S)C(OC)=C(C)C  +11
CC(C)O/C(N)=C\O>>CC(C)OC(=N)CO  -53
COC(=O)C(O)CC=O>>COC(=O)C(O)/C=C\O  +18